Computed barriers and reaction energies (gas phase, electronic energies; reactants and products apart; closed-shell steps only; machine-learned potential)

CN(C(O)Cl)[OH:3].F[C:1]1=[N:2]OCS1 → CN([C@H](O)Cl)[O:3][C@:1]1(F)SCO[NH:2]1 (addition): broken O3-H4; formed C1-O3, N2-H4; activation energy 46.8 ± 0.8 kcal/mol, energy change -6.4 ± 0.8 kcal/mol

CN(C(O)Cl)[OH:3].F[C:1]1=NOC[S:2]1 → CN(C(O)Cl)[O:3]/[C:1](F)=N\OC[SH:2] (two become one): broken C1-S2, O3-H4; formed C1-O3, S2-H4; activation energy 62.1 ± 0.8 kcal/mol, energy change -0.6 ± 0.8 kcal/mol

CN(O)C(Cl)[OH:3].F[C:1]1=NOC[S:2]1 → CN(O)C(Cl)[O:3]/[C:1](F)=N\OC[SH:2] (two become one): broken C1-S2, O3-H4; formed C1-O3, S2-H4; activation energy 62.5 ± 0.8 kcal/mol, energy change 0.1 ± 0.8 kcal/mol

CC1=C[C:1](=O)[O:2]1 → CC(C=[C:1]=O)=[O:2] (ring opening): broken C1-O2; activation energy 3.4 ± 0.2 kcal/mol, energy change -13.8 ± 0.2 kcal/mol

C[C:1]1=[CH:2][C:3](=O)[O:4]1 → C[C:1]#[CH:2].O=[C:3]=[O:4] (retro-[2+2] cycloaddition): broken C1-O4, C2-C3; activation energy 42.5 ± 0.3 kcal/mol, energy change -10.0 ± 0.3 kcal/mol